Computed reactions, easiest found (gas phase, no zero-point energy; products apart; closed-shell steps only; machine-learned potential)

reactant: O=C(F)C(=O)C1CC1
product: O=C(F)C1CC1.[C-]#[O+]
barrier: 189 ± 2 kJ/mol
reaction energy: -13 ± 2 kJ/mol

reactant: O=C(F)C(=O)C1CC1
product: O=C(F)C1=CCCO1
barrier: 221 ± 2 kJ/mol
reaction energy: -27 ± 2 kJ/mol

reactant: O=C(F)C(=O)C1CC1
product: C=C/C=C(\O)C(=O)F
barrier: 264 ± 9 kJ/mol
reaction energy: -29 ± 2 kJ/mol

reactant: O=C(F)C(=O)C1CC1
product: O=C(F)C(O)=C1CC1
barrier: 326 ± 2 kJ/mol
reaction energy: 61 ± 2 kJ/mol

reactant: O=C(F)C(=O)C1CC1
product: O=C=CCCF.[C-]#[O+]
barrier: 406 ± 3 kJ/mol
reaction energy: 54 ± 2 kJ/mol

* * *

reactant: C=CC(=O)C(=O)C(=O)O
product: C=CC(O)=C=O.O=C=O
barrier: 152 ± 9 kJ/mol
reaction energy: 22 ± 2 kJ/mol

reactant: C=CC(=O)C(=O)C(=O)O
product: C=CC1(O)OC(=O)C1=O
barrier: 184 ± 2 kJ/mol
reaction energy: 50 ± 2 kJ/mol

reactant: C=CC(=O)C(=O)C(=O)O
product: C=CC(=O)C(=O)O.[C-]#[O+]
barrier: 221 ± 2 kJ/mol
reaction energy: -24 ± 2 kJ/mol

reactant: C=CC(=O)C(=O)C(=O)O
product: CC1OC(=O)C(=O)C1=O
barrier: 258 ± 2 kJ/mol
reaction energy: -10 ± 2 kJ/mol

reactant: C=CC(=O)C(=O)C(=O)O
product: O=C=CCOC(O)=C=O
barrier: 272 ± 2 kJ/mol
reaction energy: 211 ± 2 kJ/mol

reactant: C=CC(=O)C(=O)C(=O)O
product: O=C1CCOC(=O)C1=O
barrier: 290 ± 2 kJ/mol
reaction energy: -4 ± 2 kJ/mol

reactant: C=CC(=O)C(=O)C(=O)O
product: C=CC(=O)C=O.O=C=O
barrier: 306 ± 2 kJ/mol
reaction energy: -45 ± 2 kJ/mol

reactant: C=CC(=O)C(=O)C(=O)O
product: C=C=C(O)C(=O)C(=O)O
barrier: 315 ± 2 kJ/mol
reaction energy: 66 ± 2 kJ/mol

* * *

reactant: O=CC(=O)C(F)(F)F
product: O[C]C(F)(F)F.[C-]#[O+]
barrier: 248 ± 2 kJ/mol
reaction energy: 198 ± 2 kJ/mol

reactant: O=CC(=O)C(F)(F)F
product: FC(F)(F)[C@]12O[C@H]1O2
barrier: 324 ± 2 kJ/mol
reaction energy: 322 ± 2 kJ/mol

reactant: O=CC(=O)C(F)(F)F
product: O=C=C(F)F.O=CF
barrier: 344 ± 2 kJ/mol
reaction energy: 179 ± 2 kJ/mol

reactant: O=CC(=O)C(F)(F)F
product: O=C1C(F)OC1(F)F
barrier: 350 ± 2 kJ/mol
reaction energy: 40 ± 2 kJ/mol